Lowest calculated barriers found (gas phase, no zero-point energy; relative to separate molecules; products apart, ions in contact; closed-shell steps only)

Reactions of OCC1CSC1

| product | barrier (kJ/mol) | reaction energy (kJ/mol) |
|---|---|---|
| C=C1CSC1.O | 309 ± 2 | 50 ± 2 |
| C=CC[S-].C=[OH+] | 355 ± 9 | 312 ± 9 |
| OC1CCSC1 | 386 ± 2 | -78 ± 2 |
| C1CSC1.C=O | 397 ± 2 | 85 ± 2 |

Reactions of CC(=S)CC#N.CNN(C)CN

| product | barrier (kJ/mol) | reaction energy (kJ/mol) |
|---|---|---|
| C/C([S-])=C/C#N.C[NH2+]N(C)CN | 301 ± 4 | 18 ± 4 |

Reactions of N#CS[C@H]1[C@@H](F)[C@@H]1C#N

| product | barrier (kJ/mol) | reaction energy (kJ/mol) |
|---|---|---|
| N#C/C=C/C(F)N=C=S | 201 ± 3 | -75 ± 3 |
| N#CC(/C=C\F)N=C=S | 206 ± 3 | -40 ± 3 |
| N#CC1=CC1F.N=C=S | 230 ± 3 | 126 ± 3 |
| F.N#CSC1C=C1C#N | 331 ± 3 | 130 ± 3 |
| C#N.N#C[C@@H]1C(=S)[C@H]1F | 390 ± 9 | 141 ± 3 |

Reactions of N#CCC=C=C=O

| product | barrier (kJ/mol) | reaction energy (kJ/mol) |
|---|---|---|
| C#CC(=O)N=C=C | 192 ± 2 | 100 ± 2 |
| N#C/C=C/C=C=O | 286 ± 9 | -86 ± 2 |
| O=C=C1C=CC=N1 | 302 ± 2 | -98 ± 2 |
| O=C=C1CC=C=N1 | 335 ± 2 | 230 ± 9 |
| O=C1N=C2CC=C12 | 354 ± 2 | 233 ± 2 |